Lowest calculated barriers found (electronic energies, gas phase; products apart; closed-shell steps only; machine-learned potential)

O=C(O)CC1C=CNC=C1

| product | barrier (kJ/mol) | reaction energy (kJ/mol) | kind |
|---|---|---|---|
| C=C(O)OC1C=CC=CN1 | 174 ± 3 | 119 ± 3 | [3,3] sigmatropic shift |
| O=C1C[C@@H]2C=CN[C@@H](C2)O1 | 178 ± 3 | -20 ± 3 |  |
| O=C(O)C[C-]1C=C[NH2+]C=C1 | 252 ± 3 | 198 ± 3 | hydrogen shift |
| O=C1C[C@@H]2C=CNC[C@@H]2O1 | 273 ± 3 | -12 ± 3 |  |
| O=C(O)C[C@@H]1[C@@H]2C=NC[C@@H]21 | 301 ± 3 | 48 ± 3 |  |
| CC(=O)O.c1ccncc1 | 315 ± 3 | -31 ± 3 | loss of acetic acid |
| OC(O)=CC1C=CNC=C1 | 322 ± 3 | 102 ± 3 | [1,3] hydrogen shift |
| C#C.N=C/C=C\CC(=O)O | 360 ± 3 | 249 ± 3 | retro-[4+2] cycloaddition |

C1=CC(c2ccncc2)C=CN1

| product | barrier (kJ/mol) | reaction energy (kJ/mol) | kind |
|---|---|---|---|
| C1=C[C@@H]2[C@H](C=N1)[C@@]21C=CN=CC1 | 252 ± 4 | 149 ± 4 |  |
| C1=NC[C@@H]2[C@H]1[C@@H]2c1ccncc1 | 303 ± 4 | 51 ± 4 |  |
| C1=NC[C@@H]2[C@H]1[C@H]2c1ccncc1 | 307 ± 4 | 42 ± 4 |  |

CC(=O)OC1C=CNC=C1

| product | barrier (kJ/mol) | reaction energy (kJ/mol) | kind |
|---|---|---|---|
| CC(=O)O[C@@H]1[C@@H]2C=NC[C@@H]21 | 296 ± 3 | 72 ± 3 |  |
| C=C1O[C@H]2C=CNC[C@H]2O1 | 317 ± 3 | 97 ± 3 |  |

Clc1ccc(C2C=CNC=C2)cc1

| product | barrier (kJ/mol) | reaction energy (kJ/mol) | kind |
|---|---|---|---|
| Clc1ccc([C-]2C=C[NH2+]C=C2)cc1 | 243 ± 4 | 178 ± 4 | hydrogen shift |
| Clc1ccc([C@@H]2[C@@H]3C=NC[C@@H]32)cc1 | 302 ± 4 | 49 ± 4 |  |
| C#C.N=C/C=C\c1ccc(Cl)cc1 | 361 ± 4 | 239 ± 4 | retro-[4+2] cycloaddition |

C1=CC(Oc2ccccc2)C=CN1

| product | barrier (kJ/mol) | reaction energy (kJ/mol) | kind |
|---|---|---|---|
| O=C1C=CC=C[C@@H]1[C@@H]1C=CC=CN1 | 108 ± 4 | 52 ± 4 | [3,3] sigmatropic shift |
| C1=NC[C@@H]2[C@H]1[C@@H]2Oc1ccccc1 | 296 ± 4 | 61 ± 4 |  |

FC(F)C1C=CNC=C1

| product | barrier (kJ/mol) | reaction energy (kJ/mol) | kind |
|---|---|---|---|
| FC(F)[C-]1C=C[NH2+]C=C1 | 243 ± 3 | 190 ± 3 | hydrogen shift |
| F.FC=C1C=CNC=C1 | 284 ± 3 | 48 ± 3 | loss of hydrogen fluoride |
| FC(F)[C@@H]1[C@@H]2C=NC[C@@H]21 | 307 ± 3 | 56 ± 3 |  |
| FC(F)[C@@H]1[C@H]2C=NC[C@H]21 | 309 ± 3 | 53 ± 3 |  |
| FC(F)C1=C[CH-][NH+]=CC1 | 348 ± 9 | 102 ± 3 | [1,2] hydrogen shift |
| FCF.c1ccncc1 | 361 ± 3 | -3 ± 3 |  |
| C#C.N=C/C=C\C(F)F | 363 ± 3 | 268 ± 3 | retro-[4+2] cycloaddition |